Computed reactions, easiest found (gas phase, no zero-point energy; reactants and products apart; closed-shell steps only; from a machine-learned potential, ±0.8 kcal/mol)

reactant: CN(C)C.N=C=NC[N+](=O)[O-]
product: C[N+](C)(C)[O-].N=C=NCN=O
barrier: 60.1 kcal/mol
reaction energy: 39.7 kcal/mol